Calculated reaction path (gas phase, electronic energies; ±6 kJ/mol)

C=C1CC(=O)N(C)N1 → C=NC(=O)CC(C)=N

Reactant (Å):
C 0.590 -2.481 0.335
C 0.179 -1.216 0.294
C -0.266 -0.349 1.433
C -0.288 1.043 0.834
O -0.605 2.078 1.379
N 0.087 0.925 -0.477
C -0.316 1.895 -1.465
N 0.091 -0.442 -0.897
H 0.603 -3.015 1.273
H 0.899 -3.006 -0.557
H 0.394 -0.396 2.295
H -1.276 -0.584 1.766
H 0.452 2.002 -2.228
H -1.254 1.593 -1.935
H -0.448 2.840 -0.948
H 0.903 -0.592 -1.483

Transition state (Å), 243 kJ/mol above it:
C 1.152 -1.299 -0.184
C -0.215 -1.135 0.122
C -0.609 -0.280 1.289
C -1.010 1.117 0.797
O -1.387 1.981 1.547
N -0.936 1.296 -0.591
C 0.381 1.453 -1.039
N -1.194 -1.459 -0.675
H 1.919 -1.060 0.540
H 1.443 -1.831 -1.080
H 0.183 -0.162 2.026
H -1.486 -0.693 1.785
H 0.929 0.445 -0.898
H 0.424 1.719 -2.091
H 0.979 2.130 -0.422
H -0.830 -1.926 -1.508

Product (Å), at -27 kJ/mol:
C 1.470 -1.194 0.606
C 0.042 -1.048 0.170
C -0.810 -0.103 0.992
C -0.509 1.302 0.513
O 0.378 1.983 0.967
N -1.364 1.745 -0.511
C -0.877 1.851 -1.677
N -0.498 -1.626 -0.827
H 1.513 -1.790 1.519
H 2.064 -1.688 -0.160
H -0.542 -0.161 2.045
H -1.859 -0.337 0.841
H 1.903 -0.221 0.839
H -1.506 2.197 -2.489
H 0.158 1.600 -1.905
H 0.184 -2.214 -1.304

Changing bonds at start, saddle and product (Å; atoms numbered as listed): N6–N8 1.43, 2.77, 3.49; C7–H13 1.09, 1.16, 4.28; C1–H13 5.17, 1.90, 1.09